Hydrogen shift: 10 computed examples (electronic energies, gas phase; closed-shell steps only)

reaction energy, barrier in kcal/mol
CS/[N+](C)=C1\C[BH2-]S1 | CSN(C)C1CBS1 | -9.9 ± 0.6 | 37.1 ± 0.6
O=C1C(=S)CC=CC1O | O=C1C(=[OH+])C=CCC1[S-] | +23.3 ± 2.1 | 50.4 ± 0.7
C=CC1=CNCN=CO1 | C=CC1[CH-][NH+]=CN=CO1 | +25.9 ± 0.7 | 53.7 ± 0.6
C1=NN[SiH2]C1 | C1=C[SiH2][NH2+][N-]1 | +31.7 ± 0.4 | 56.0 ± 0.4
CCN1NCN=C1C | CCN1[N-]C[NH+]=C1C | +25.3 ± 0.6 | 59.7 ± 0.6
C[C@@H]1NC(=O)[C@H](O)C1=S | CC1[NH2+]C(=O)C(O)=C1[S-] | +11.6 ± 0.6 | 65.5 ± 0.6
C=CC1=CC(C)CO1 | C=C[C-]1CC(C)C=[O+]1 | +41.2 ± 2.0 | 67.3 ± 0.3
OCCC1=COCO1 | OCCC1=[O+][CH-]OC1 | +46.6 ± 2.0 | 70.2 ± 0.4
O=C1CCC(=S)OC1 | O=C1C=[O+]C([S-])CC1 | +50.1 ± 2.1 | 71.6 ± 0.6
CC1=NN(C)CN1C | CC1=[N+](C)[CH-]N(C)N1 | +52.5 ± 0.6 | 72.8 ± 0.6